Calculated relative energies of isomers, kJ/mol (gas phase, electronic energies; best shapes found; from a machine-learned potential, ±3 kJ/mol)

| isomer | energy |
|---|---|
| CC1=CC(Cl)=CC(C)C1=O | 0 |
| C=C1C=C(Cl)C(CC)C1=O | 28 |
| C/C=C\C1(Cl)C=C(C)C1=O | 130 |
| C/C=C\C(Cl)=C/C(C)=C=O | 132 |
| C=C/C=C(/Cl)CC(C)=C=O | 141 |

| isomer | energy |
|---|---|
| CCSC(=O)CBr | 0 |
| CCOC(=S)CBr | 45 |
| C=C(OCC)SBr | 102 |

| isomer | energy |
|---|---|
| CC(=O)N[C@@H]1C[C@H](C)CC(=S)O1 | 0 |
| CC(=O)N1COC(=S)CC(C)C1 | 28 |
| C=C(C)CC(=S)OCNC(C)=O | 58 |

| isomer | energy |
|---|---|
| C[C@@H]1CN[C@](C)(Cl)C=N1 | 0 |
| C[C@@H]1CN[C@H](C)C(Cl)=N1 | 12 |
| C=N[C@H](C)[C@@H](Cl)/N=C/C | 87 |
| C=C/C(Cl)=N\C(C)CN | 87 |

| isomer | energy |
|---|---|
| COCCC(=O)SCS | 0 |
| COCCC(=S)OCS | 53 |
| COCCC1(S)OCS1 | 112 |
| COC/C=C(\S)OCS | 124 |

| isomer | energy |
|---|---|
| C=C1[C@@H]2CC[Si@@H](C)[C@H]1CCO2 | 0 |
| C=C1C=CC[Si@@H](C)[C@H]1CCO | 28 |
| C=C[C@H]1C(=C)[C@@H](O)CC[Si@H]1C | 31 |
| C=C[Si@@H](C)[C@H]1CCOC=C1C | 58 |
| C#C[C@@H]1CC[Si@@H](C)CCCO1 | 136 |